O=C/C=C/C=O with 9 partners: lowest computed barriers found (gas phase, no zero-point energy; relative to separate molecules; machine-learned potential)

barrier and reaction energy in kcal/mol
methylenetrimethylphosphorane → CP1(C)(C)CC(/C=C/C=O)O1   -6.5 ± 0.8   -30.9 ± 0.8
formaldehyde oxide → O=C/C=C/C1OCOO1   -5.2 ± 0.4   -51.1 ± 0.4
hydroxyborane → O=CC/C=C\OBO   13.0 ± 0.7   -53.0 ± 0.6
1,3-butadiene → O=C[C@H]1CC=CC[C@@H]1C=O   16.0 ± 0.4   -40.6 ± 0.4
imidazole → O=CC(/C=C\[O-])n1cc[nH+]c1   16.6 ± 0.8   11.3 ± 0.8
ammonia → NC(C=O)/C=C\O   19.3 ± 0.5   -9.5 ± 0.5
dimethylamine → CN(C)C(O)/C=C/C=O   22.2 ± 0.6   -14.2 ± 0.6
silane → O=CC/C=C\O[SiH3]   30.2 ± 0.6   -40.4 ± 0.5
aniline → N=C1C=CC=C[C@H]1[C@H](C=O)CC=O   34.8 ± 0.9   6.6 ± 0.9